Calculated reactions, lowest barriers found (electronic energies, gas phase; products apart; ±0.6 kcal/mol)

C#CC(N)/C(F)=C/O

| product | barrier (kcal/mol) | reaction energy (kcal/mol) |
|---|---|---|
| C=C1[C@H](N)[C@]1(F)C=O | 54.4 | -1.3 |
| C#C/C=C(/F)C=O.N | 58.8 | 3.8 |
| C#C[C@H](N)[C@H](F)[C]O | 67.0 | 42.2 |
| C#C.N=C/C(F)=C/O | 75.4 | 16.6 |
| C=C=CN.OC#CF | 94.8 | 64.8 |